[1,2] shift of a group, calculated reaction energy and barrier (electronic energies, gas phase; closed-shell steps only; machine-learned potential)

(reaction energy, barrier; eV)
CN1B[C@@H](F)[Si@H](O)SN1 | CN1BC(F)[SiH](O)[NH+]1[S-] | 0.54 ± 0.03 | 0.71 ± 0.03
[O+]#CC1(O)[BH2-]C1 | O=C1C[BH2-]C1=[OH+] | 0.48 ± 0.02 | 0.82 ± 0.02
CSO[C]C1=C(C)C1 | CSC(=O)C1=C(C)C1 | -3.47 ± 0.02 | 1.03 ± 0.03
C[C@@H]1C[C@H](Br)[C@H]2S[C@@H]1S2 | CC1CC(Br)[CH-][S+]2SC12 | 0.87 ± 0.03 | 1.62 ± 0.09
C/C=N\C(Br)C#CBr | C/C=N\C=C(\Br)[C]Br | 1.01 ± 0.02 | 1.68 ± 0.03
CC1CSSSC1=N | CC1CS(=S)SC1=N | 0.59 ± 0.02 | 1.91 ± 0.09
CC1CSSSC1=N | CC1CSS(=S)C1=N | 0.70 ± 0.02 | 2.27 ± 0.09
CC(C)(C)C(C)(C)OCP | C=[PH2]OC(C)(C)C(C)(C)C | 0.28 ± 0.03 | 2.91 ± 0.03
CCSC(C)(C)P(N)C(O)Cl | CCSC(C)(C)P(N)(O)=CCl | 0.02 ± 0.03 | 2.94 ± 0.09